Addition, calculated (gas phase, electronic energies; relative to separate molecules; closed-shell steps only; from a machine-learned potential)

(reaction energy; kcal/mol)
C=CS.F | CC(F)S | -15.2 ± 0.3
C=CBr.CBC | CB(C)C(C)Br | -40.0 ± 0.4
C=CCC(=O)O.C=COC | COC(C)C/C=C/C(=O)O | -25.9 ± 0.4
C=CCC.C=[N+](C)[O-] | C=[N+]([O-])CC(C)CC | -26.8 ± 0.6
C1=CCC=C1.C=CC(F)F | FC(F)=CCC1C=CCC1 | -16.8 ± 0.7
C=Cc1ccncc1.NO | CC(ON)c1ccncc1 | -17.7 ± 0.7
BO.C=CF | BOC(C)F | -23.6 ± 0.3
COc1coc(=O)s1.ONCPCS | COC1=COC(O)(SCPCNO)S1 | 7.2 ± 1.0
C=CCC#N.C=CO | N#C/C=C/CCCO | -22.5 ± 0.6
BO.C=C[Si](C)(C)C | BOCC[Si](C)(C)C | -14.9 ± 0.6
C=CC1CC1.O | CC(O)C1CC1 | -15.0 ± 0.2
C=CCF.Oc1ccccc1 | C=C(CF)C1(O)C=CCC=C1 | 11.4 ± 0.8
BCC(=O)CF.C=CNCO | B/C=C(\CF)OCCNCO | -6.7 ± 0.8
C=CCl.CCO | CCOCCCl | -17.1 ± 0.4
Br.C=CC1CC1 | CC(Br)C1CC1 | -23.1 ± 0.5
Br.C=CCc1ccccc1 | BrCCCc1ccccc1 | -22.6 ± 0.7
C/C=N/CC=N.O=C1C2C(=O)N12 | C[C@H](/N=C/C=N)[C@@]1(O)[C@H]2C(=O)N21 | -18.1 ± 0.8
C1=CCC=C1.C=CC(F)(F)F | FC(F)(F)CCC1C=CC=C1 | -27.6 ± 0.8
C=C.CC(=O)O | CCOC(C)=O | -18.0 ± 0.2
C=CC(N)=O.Cl | C=CC(N)(O)Cl | 6.8 ± 0.4
C=CC#CC.c1c[nH]cn1 | CC=C=CCc1c[nH]cn1 | -22.8 ± 0.7
C=CCC=C.C=[N+]=[N-] | C=CC(C=C)NN=C | -14.8 ± 0.6
C1=CCCC1.[CH2-][S+](C)C | [CH2-][S+](C)CC1CCCC1 | -22.9 ± 0.6
C=C.COO | CCOOC | -21.6 ± 0.2
C#CC=C.CCO | C=C=CCOCC | -15.5 ± 0.3